Isomers, calculated energies in kJ/mol (gas phase, electronic energies; best shapes found; from a machine-learned potential)

isomer,energy
FC1[C]SCCO1,0
OCCSC#CF,21 ± 2
OC/C=[S+]\[C-]=C\F,87 ± 2

---

isomer,energy
C#C[C@]12C[C@@H]3C[C@H]1[C@H]2C3,0
C#CC1=C[C@H]2CC[C@@H]1C2,2 ± 2
C=C=C1[C@@H]2C[C@H]3[C@@H](C2)[C@@H]13,9 ± 2
C1=CCCC2CC=CC=12,49 ± 2
C#C[C@@]12C=CCC[C@@H]1C2,53 ± 2
C#C[C@@H]1C=CC[C@H]1C=C,57 ± 2
C#C[C@@H]1[C@@H]2CC[C@H]3[C@@H]2[C@@H]13,101 ± 2
C#CC1=C=CCC1CC,279 ± 8

---

isomer,energy
ClC#CC1=CC=CC1,0
ClC#CC1=CCC=C1,5 ± 2
ClC#CC1C=CC=C1,31 ± 2

---

isomer,energy
CC[C@]12P[C@H]1[C@](C)(S)C[C@@H]2C,0
CCC1=C(P)[C@](C)(S)C[C@@H]1C,3 ± 3
CCC(=C(C)C)/C(P)=C(\C)S,72 ± 3
CC/C(=C(\P)C(C)=S)C(C)C,78 ± 3

---

isomer,energy
C[C@H]1O[C@@H]2C[C@@](F)(C2)[C@@H]1Cl,0
C/C=C(\Cl)[C@@]1(F)C[C@@H](O)C1,32 ± 3
C=C[C@@H](Cl)[C@@]1(F)C[C@@H](O)C1,40 ± 3
C[C@@H](O)[C@@H](Cl)[C@@]1(F)C=CC1,57 ± 3
C[C@@H](O)[C@@H](Cl)[C@]1(F)C=CC1,59 ± 3
C=CO[C@H](C)[C@@H](Cl)C(=C)F,67 ± 3

---

isomer,energy
CCN(C)/C=C/C=N,0
CCN(C)C=C=CN,95 ± 2
CC[NH+](C)C=C=C[NH-],249 ± 2